Calculated reactions and barriers (gas phase, electronic energies; reactants and products apart; closed-shell steps only; from a machine-learned potential)

CC1(O)C/C(=[CH:1]/C)[S:4][C:2]1(C)[CH3:3]>>CC(O)(CC([CH2:1]C)=[S:4])[C:2](C)=[CH2:3]
broken C2-S4, C3-H5; formed C1-H5
reaction energy 22.3 ± 0.8 kcal/mol, barrier 63.7 ± 0.8 kcal/mol

C/C=C1/C[C:1]([CH3:2])([OH:3])C(C)(C)S1>>C/C=C1/C[C:1](=[O:3])C(C)(C)S1.[CH4:2]
broken C1-C2, O3-H4; formed C2-H4
reaction energy 10.8 ± 0.8 kcal/mol, barrier 87.7 ± 0.8 kcal/mol

C/C=[C:1]1/[CH2:2]C(C)(O)C(C)(C)[S:3]1>>CC=[C:1]=[CH:2]C(C)(O)C(C)(C)[SH:3]
broken C1-S3, C2-H4; formed S3-H4
reaction energy 35.4 ± 0.8 kcal/mol, barrier 97.8 ± 0.8 kcal/mol

C/C=C1\SC(C)(C)[C:2](O)([CH3:3])[CH2:1]1>>C/C=C(\SC(C)(C)[C:2](O)=[CH2:3])[CH3:1]
broken C1-C2, C3-H4; formed C1-H4
reaction energy 21.8 ± 0.8 kcal/mol, barrier 109.4 ± 2.1 kcal/mol

O=C=C1N=[C:1]2C=C[CH:2]2O1>>O=C=C1N=[C:1]=CC=[CH:2]O1
broken C1-C2
reaction energy -0.1 ± 0.6 kcal/mol, barrier 34.0 ± 0.7 kcal/mol

O=[C:1]=C1N=C2C=[CH:2][CH:3]2O1>>O=[C:1]1c2nc([cH:3]o2)C=[CH:2]1
broken C2-C3; formed C1-C2
reaction energy 27.7 ± 0.7 kcal/mol, barrier 53.2 ± 0.7 kcal/mol

O=[C:1]=C1N=C2C=C[CH:2]2O1>>O=[CH:1]C1=NC2=[C:2](C=C2)O1
broken C2-H3; formed C1-H3
reaction energy 5.0 ± 0.7 kcal/mol, barrier 59.9 ± 0.6 kcal/mol

BrC1C[NH:1]1.[CH2:2]=[PH:3]>>BrC1C[N:1]1[PH:3][CH3:2]
broken N1-H4; formed N1-P3, H4-C2
reaction energy -32.9 ± 0.4 kcal/mol, barrier 28.9 ± 0.4 kcal/mol

Br[CH:1]1CN1.[CH2:2]=[PH:3]>>Br[C:1]1([CH2:2][PH2:3])CN1
broken C1-H4; formed C1-C2, H4-P3
reaction energy -27.2 ± 0.4 kcal/mol, barrier 64.4 ± 0.5 kcal/mol